Calculated reactions, lowest barriers found (gas phase, no zero-point energy; products apart)

**C=C(SCOC)C(F)Br**

| product | barrier (eV) | reaction energy (eV) | kind |
|---|---|---|---|
| COCCC(=S)C(F)Br | 2.08 ± 0.03 | -0.19 ± 0.03 | [1,3] shift of a group |
| [CH2-]/[S+]=C(\COC)C(F)Br | 2.68 ± 0.03 | 1.26 ± 0.03 | [1,4] shift of a group |
| C=CC(F)Br.COC=S | 3.11 ± 0.09 | 0.28 ± 0.03 |  |
| C=O.CCC(=S)C(F)Br | 3.47 ± 0.03 | 0.15 ± 0.03 | loss of formaldehyde |
| [CH-]=C([SH+]COC)C(F)Br | 3.61 ± 0.03 | 3.55 ± 0.03 | [1,3] hydrogen shift |
| C[C@@]1([C@H](F)Br)COCS1 | 3.64 ± 0.03 | -1.01 ± 0.03 |  |
| C#CC(F)Br.COCS | 3.65 ± 0.03 | 1.73 ± 0.03 |  |